Calculated relative energies of isomers, kcal/mol (electronic energies, gas phase; best shapes found; from a machine-learned potential)

| isomer | energy |
|---|---|
| CCCC(C)(N)C(=C=O)CO | 0.0 |
| CCC(C)(N)C(=C=O)COC | 8.0 ± 0.8 |
| CC[C@@]1(C)N[C@@]1(C=O)COC | 16.8 ± 0.8 |

---

| isomer | energy |
|---|---|
| O=C=C1CC=C1C=O | 0.0 |
| O=C1OC=C2CC=C12 | 1.6 ± 0.3 |
| O=C=C1C=CC1C=O | 3.1 ± 0.3 |
| O=C1OCC2=CC=C12 | 25.7 ± 0.3 |
| O=C=C1[C@@H]2C[C@]12C=O | 26.5 ± 0.3 |

---

| isomer | energy |
|---|---|
| O=c1sccc(=S)s1 | 0.0 |
| O=C1SC=C=C(S)S1 | 38.4 ± 0.6 |
| O=C1SC([S-])=C=C[SH+]1 | 77.4 ± 0.6 |

---

| isomer | energy |
|---|---|
| CC(C)(P)C(N)=O | 0.0 |
| CC(C)=C(N)OP | 20.1 ± 0.5 |
| CC(C)C(=[NH2+])O[PH-] | 35.3 ± 0.6 |
| CC(C)=C([O-])[NH2+]P | 48.7 ± 0.5 |

---

| isomer | energy |
|---|---|
| CO/C(=C\C=C=N)CN | 0.0 |
| CC(=C=[NH2+])/C=C(\[O-])CN | 2.3 ± 0.6 |
| CO/C(=C\C#CN)CN | 11.4 ± 0.6 |

---

| isomer | energy |
|---|---|
| C=C(CO)C(=O)C(C)CCl | 0.0 |
| CC(CCl)C1=C(CO)CO1 | 26.6 ± 0.7 |
| C[C@@H](CCl)[C@H]1OC[C@@]12CO2 | 37.1 ± 0.7 |

---

| isomer | energy |
|---|---|
| CN/C(CC(C)F)=P/C | 0.0 |
| CN/C(=C\C(C)F)PC | 7.2 ± 0.6 |
| C[NH2+]/C(=C\C(C)F)[P-]C | 39.4 ± 0.6 |

---

| isomer | energy |
|---|---|
| CC(=C=O)C(=O)C(C)C | 0.0 |
| C/C=C(\OC)C(C)=C=O | 29.0 ± 0.4 |
| C=CC1(OC)C(C)=C1O | 66.8 ± 0.4 |

---

| isomer | energy |
|---|---|
| CC(C)=NF | 0.0 |
| C=CCNF | 21.1 ± 0.4 |
| CC1CN1F | 25.5 ± 0.4 |

---

| isomer | energy |
|---|---|
| CCC(=O)NC(=O)C(=O)O | 0.0 |
| CCC(=N)OC(=O)C(=O)O | 18.3 ± 0.7 |
| CCC1(C(=O)C(=O)O)NO1 | 73.6 ± 0.7 |
| CC[C@@]1([C@@]2(O)OC2=O)NO1 | 98.4 ± 0.7 |